Easiest reactions found, calculated (gas phase, electronic energies; relative to separate molecules; products apart, ions in contact; closed-shell steps only)

CNC1(C)N=CSC=CN1C
→ C[N-]/C=C\S/C=N\C(C)=[NH+]\C: Ea = 126 ± 3 kJ/mol, reaction energy 118 ± 3 kJ/mol  (ring opening)

BOC1C=C(C[SiH3])S1
→ BO/C=C/C(=S)C[SiH3]: Ea = 74 ± 2 kJ/mol, reaction energy -32 ± 2 kJ/mol  (ring opening)
→ [SiH3]CC(=S)C1[BH2-][O+]=C1: Ea = 86 ± 2 kJ/mol, reaction energy 68 ± 2 kJ/mol  ([2,6] sigmatropic shift)
→ BO[SiH3].C=C1C=CS1: Ea = 264 ± 3 kJ/mol, reaction energy -2 ± 2 kJ/mol

N/N=C/NO.NC(Cl)(Cl)N=O
→ NC(Cl)(Cl)[N-]O.[NH2+]=N/C=N\O: Ea = 89 ± 9 kJ/mol, reaction energy 26 ± 9 kJ/mol  (hydrogen transfer between molecules)

CSC1COC(=O)C1=C=O
→ C=S.O=CC1=CCOC1=O: Ea = 214 ± 3 kJ/mol, reaction energy 109 ± 3 kJ/mol
→ O=C1CSC2COC(O)=C12: Ea = 310 ± 3 kJ/mol, reaction energy -12 ± 3 kJ/mol
→ CS/C=C\OC(=O)C=C=O: Ea = 350 ± 3 kJ/mol, reaction energy 56 ± 3 kJ/mol
→ CSC(C=O)C(=C=O)C=O: Ea = 361 ± 3 kJ/mol, reaction energy 68 ± 3 kJ/mol
→ CSC(=C=C=O)COC=O: Ea = 399 ± 4 kJ/mol, reaction energy 135 ± 3 kJ/mol

C#CC#CC(=N)CCC
→ C=C=C=C1N=C1CCC: Ea = 321 ± 3 kJ/mol, reaction energy 105 ± 3 kJ/mol
→ C#CC#C.CCCC#N: Ea = 340 ± 3 kJ/mol, reaction energy 37 ± 3 kJ/mol
→ C=C=C=C1C(=N)C1CC: Ea = 345 ± 3 kJ/mol, reaction energy 107 ± 3 kJ/mol
→ C#C/C=C1N=C/1CCC: Ea = 387 ± 3 kJ/mol, reaction energy 67 ± 3 kJ/mol

C1=NNCC1=C1CC1
→ N=N/C=C1\CC12CC2: Ea = 297 ± 2 kJ/mol, reaction energy 140 ± 2 kJ/mol  ([1,5] shift of a group)
→ [C]1NNCC1=C1CC1: Ea = 319 ± 2 kJ/mol, reaction energy 160 ± 2 kJ/mol  ([1,2] hydrogen shift)
→ C1=C(C2CC2)CN=N1: Ea = 345 ± 2 kJ/mol, reaction energy -43 ± 2 kJ/mol  ([1,5] hydrogen shift)

C=C=C1CCO1.N=C=C(Cl)CO
→ N#CC(Cl)(CO)C/C=C1\CCO1: Ea = 69 ± 4 kJ/mol, reaction energy -299 ± 4 kJ/mol  (addition)
→ C=CC1(C(=N)/C(Cl)=C/O)CCO1: Ea = 159 ± 4 kJ/mol, reaction energy -236 ± 4 kJ/mol  (addition)

CN(P)C([SiH3])(Cl)C(N)=O
→ C/N=C(\[SiH3])C(N)=O.PCl: Ea = 123 ± 3 kJ/mol, reaction energy 22 ± 3 kJ/mol
→ CN(P)C(=[SiH2])C(N)=O.Cl: Ea = 133 ± 3 kJ/mol, reaction energy 131 ± 3 kJ/mol  (loss of hydrogen chloride)
→ C[N+](=P)/C([SiH3])=C(/N)O.[Cl-]: Ea = 153 ± 3 kJ/mol, reaction energy 129 ± 3 kJ/mol  (loss of chloride)
→ CN(P)C([SiH3])(Cl)C(=N)O: Ea = 198 ± 3 kJ/mol, reaction energy 54 ± 3 kJ/mol  ([1,3] hydrogen shift)
→ CN(P)[C][SiH3].Cl.N=C=O: Ea = 263 ± 3 kJ/mol, reaction energy 293 ± 3 kJ/mol

C/C=N/C(C)C(=O)CC
→ C/C=C(\O)CC.CC#N: Ea = 223 ± 3 kJ/mol, reaction energy 42 ± 3 kJ/mol
→ CC[C@@H]1O[C@H](C)N=C1C: Ea = 232 ± 3 kJ/mol, reaction energy -29 ± 3 kJ/mol
→ C=CNC(C)C(=O)CC: Ea = 291 ± 3 kJ/mol, reaction energy 18 ± 3 kJ/mol  ([1,3] hydrogen shift)
→ C/C=N/C(C)=C(/O)CC: Ea = 292 ± 3 kJ/mol, reaction energy 32 ± 3 kJ/mol  ([1,3] hydrogen shift)
→ C/C=N/CC.CC=C=O: Ea = 299 ± 3 kJ/mol, reaction energy 128 ± 3 kJ/mol
→ CCC1=C(C)NC(C)O1: Ea = 307 ± 3 kJ/mol, reaction energy 10 ± 3 kJ/mol
→ C/C=N\CC.CC=C=O: Ea = 311 ± 3 kJ/mol, reaction energy 143 ± 3 kJ/mol
→ C/C=C(\O)C(C)/N=C/C: Ea = 317 ± 3 kJ/mol, reaction energy 46 ± 3 kJ/mol  ([1,3] hydrogen shift)

C#CNCCl.CC/C=C\C1=COO1
→ CC[C@@H]1C=C(NCCl)[C@H]2OOC2=C1: Ea = 96 ± 4 kJ/mol, reaction energy -249 ± 4 kJ/mol  ([4+2] cycloaddition)

CNC(C)(C)/C(=C/N)OCO
→ C=O.CNC(C)(C)/C(O)=C/N: Ea = 190 ± 3 kJ/mol, reaction energy 48 ± 3 kJ/mol  (loss of formaldehyde)
→ CNC(C)(C)C(=O)C(N)CO: Ea = 287 ± 3 kJ/mol, reaction energy -66 ± 3 kJ/mol  ([1,3] shift of a group)

C=C=C[NH2+]C(C)(C)C
→ CC1=C[NH+]1C(C)(C)C: Ea = 255 ± 2 kJ/mol, reaction energy 70 ± 2 kJ/mol
→ C.C=C=C[NH+]=C(C)C: Ea = 326 ± 2 kJ/mol, reaction energy 29 ± 2 kJ/mol  (loss of methane)